Isomers, calculated energies in kcal/mol (gas phase, no zero-point energy; best shapes found; from a machine-learned potential, ±0.7 kcal/mol)

isomer,energy
CS[C@@]1(C)C(=O)C[C@H](C)[C@H]1P,0.0
C=C[C@H]1PO[C@H](C)[C@]1(C)SC,7.4
CS[C@]1(C)C(P)=CC[C@@]1(C)O,14.8
C=C[C@@H](P)[C@@](C)(SC)C(C)=O,20.2

---

isomer,energy
NC1OCCC2=C1COC2,0.0
N=CC1=C(CCO)COC1,8.7
N=COCCC1=CCOC1,9.8
C=CC1=C(C(N)O)COC1,10.1